Computed reactions and their energies (gas phase, no zero-point energy; products apart, ions in contact; closed-shell steps only; from a machine-learned potential)

C=CC(OC/C=C\O)C(=C)C

| product | reaction energy (kcal/mol) |
|---|---|
| C=C1CCCC1OC/C=C\O | -15.1 ± 0.4 |
| C=C[C@@]1(OC/C=C\O)C[C@H]1C | 11.0 ± 0.4 |
| C=C(C)/C(=C\C)OC/C=C\O | -3.5 ± 0.4 |

C=CC(OC/C=C\Br)[N+](=O)[O-]

| product | reaction energy (kcal/mol) |
|---|---|
| O=NOC/C=C\OC/C=C\Br | 2.1 ± 0.8 |
| C=CC(OC/C=C\Br)ON=O | -1.2 ± 0.8 |
| C=CC1OCC=CO[N+]1=O.[Br-] | 52.6 ± 2.2 |
| C=C/C(OC/C=C\Br)=[N+](/[O-])O | 9.5 ± 0.8 |
| C=CC1OCC=CO[N+]1([O-])Br | 30.7 ± 0.8 |

C=CC(Br)OC/C=C/c1ccncc1

| product | reaction energy (kcal/mol) |
|---|---|
| C=CC(=O)Br.C=CCc1ccncc1 | -0.5 ± 1.0 |

C=CC(CC)OC/C=C\S(C)(=O)=O

| product | reaction energy (kcal/mol) |
|---|---|
| C=CC(CC)O/C=C/C=S(C)(=O)O | 38.4 ± 0.9 |

C=CCOC/C=C/S

| product | reaction energy (kcal/mol) |
|---|---|
| C=CC.O=C/C=C/S | -2.6 ± 0.6 |
| C=CC=O.C=CCS | 1.4 ± 0.6 |
| SC1CC=COCC1 | -22.2 ± 0.6 |
| SC1C=COCCC1 | -21.9 ± 0.6 |
| C=CCOCCC=S | -1.1 ± 0.6 |

C=CCOC(C=C)C=C

| product | reaction energy (kcal/mol) |
|---|---|
| C=CC1=CCCCCO1 | -28.6 ± 0.4 |
| C=CC.C=CC(=O)C=C | -3.9 ± 0.4 |
| C=C/C=C/C.C=CC=O | -5.0 ± 0.4 |
| C#C.C=CCO/C=C/C | 34.1 ± 0.4 |

C=CCOC/C=C/C(=C)C

| product | reaction energy (kcal/mol) |
|---|---|
| C=CCOCC1C=C(C)C1 | 8.7 ± 0.4 |
| C=C(C)C1C=COCCC1 | -17.8 ± 0.4 |

C=CCOC(C=C)CC(C)=O

| product | reaction energy (kcal/mol) |
|---|---|
| CC(=O)CC1=CCCCCO1 | -23.1 ± 0.5 |
| C=CCO/C=C/COC(=C)C | 17.0 ± 0.4 |
| C=C[C@@H]1OC[C@H](C)[C@H]1C(C)=O | -19.9 ± 0.4 |

C=CCOC(C=C)CCl

| product | reaction energy (kcal/mol) |
|---|---|
| C/C=C/CCl.C=CC=O | -0.8 ± 0.6 |
| ClCC1=CCCCCO1 | -25.2 ± 0.6 |
| ClCC1CCCC=CO1 | -23.3 ± 0.6 |
| C=CC.C=CC(=O)CCl | -0.7 ± 0.6 |
| C=CCOC(=C)C=C.Cl | 9.1 ± 0.6 |
| C=C=CCCl.C=CCO | 26.8 ± 0.6 |
| C=C1[C@H](C)CO[C@@H]1CCl | -22.6 ± 0.6 |

C=CCOC/C=C/OC

| product | reaction energy (kcal/mol) |
|---|---|
| C=CC.CO/C=C/C=O | -4.5 ± 0.4 |
| CO[C@@H]1C[C@@H]2COC[C@H]21 | 7.3 ± 0.4 |

C=CCOC(C=C)SC

| product | reaction energy (kcal/mol) |
|---|---|
| C=CCO/C=C\C.C=S | 25.2 ± 0.6 |
| C=CC.C=CC(=O)SC | -9.3 ± 0.6 |
| CSC1CCCC=CO1 | -21.4 ± 0.6 |
| C/C=C/SC.C=CC=O | 0.5 ± 0.6 |
| C/C=C\SC.C=CC=O | 1.2 ± 0.6 |

C=CC(CC)OC/C=C/[SiH3]

| product | reaction energy (kcal/mol) |
|---|---|
| C=CC(=O)CC.C=CC[SiH3] | -1.5 ± 0.7 |
| CC[C@@H]1CC[C@@H]([SiH3])C=CO1 | -19.5 ± 0.7 |
| C/C=C/OC/C=C/[SiH3].C=C | 23.8 ± 0.7 |